Ring closure (ring of 6), calculated barrier and reaction energy (electronic energies, gas phase; closed-shell steps only; machine-learned potential)

(barrier, reaction energy; eV)
C=C([O-])OC(F)[S+]=O | O=C1COSC(F)O1 | 0.21 ± 0.09 | -1.78 ± 0.09
C=NC(C)=C=C=S | CC1=NCSC#C1 | 1.01 ± 0.02 | 0.72 ± 0.02
C=C/N=C(/O)C(=C)O | OC1=C(O)N=CCC1 | 1.36 ± 0.09 | -0.61 ± 0.02
CC#CN=C=C=S | CC1=C=NC#CS1 | 1.97 ± 0.09 | 1.56 ± 0.09
C=NC#CC(=O)NC | CNC1=C=C=NCO1 | 2.03 ± 0.03 | 1.73 ± 0.02
C=NC1=NC=NNS1 | C1=NC2=NCN1NS2 | 2.60 ± 0.03 | 2.22 ± 0.03
O=C(O)C1=CC=CCP1 | OC1=C2C=CC(CP2)O1 | 3.27 ± 0.03 | 2.49 ± 0.03